Calculated reactions (gas phase, no zero-point energy; reactants and products apart; machine-learned potential, ±3 kJ/mol)

reactant: CC=C=C/C(=N/[C:2](C)(O)[F:3])[OH:1]
product: CC=C=CC(/N=[C:2](\C)O)=[O:1].[FH:3]
bonds: broken O1–H4, C2–F3; formed F3–H4
reaction energy: 19 kJ/mol
barrier: 45 kJ/mol

reactant: CC=C=C/C(=N/[C:2](C)(F)[OH:3])[OH:1]
product: CC=C=CC(/N=[C:2](\C)F)=[O:1].[OH2:3]
bonds: broken O1–H4, C2–O3; formed O3–H4
reaction energy: 50 kJ/mol
barrier: 103 kJ/mol

reactant: CC(O)(F)/N=[C:3](/[CH:2]=C=[CH:1]C)[OH:4]
product: CC(O)(F)N=[C:3]=[O:4].C[CH2:1]C#[CH:2]
bonds: broken C2–C3, O4–H5; formed C1–H5
reaction energy: 46 kJ/mol
barrier: 203 kJ/mol

reactant: CC=C=C/C(=N/[C:2](O)(F)[CH3:3])[OH:1]
product: CC=C=CC(/N=[C:2](/O)F)=[O:1].[CH4:3]
bonds: broken O1–H4, C2–C3; formed C3–H4
reaction energy: 58 kJ/mol
barrier: 262 kJ/mol


reactant: CC(C)(C)[CH:1]=[O:2].OCC1C(=[CH2:3])[NH:4]1
product: CC(C)(C)[C@@H:1]([OH:2])[CH2:3]C1=[N:4][C@@H]1CO
bonds: broken N4–H5; formed C1–C3, O2–H5
reaction energy: -87 kJ/mol
barrier: 67 kJ/mol

reactant: CC(C)(C)[CH:1]=[O:2].OC[CH:4]1NC1=[CH2:3]
product: CC(C)(C)[CH:1]([OH:2])[CH2:3]C1=[C:4](CO)N1
bonds: broken C4–H5; formed C1–C3, O2–H5
reaction energy: 50 kJ/mol
barrier: 222 kJ/mol